Computed reactions, easiest found (gas phase, no zero-point energy; products apart; closed-shell steps only; from a machine-learned potential, ±0.6 kcal/mol)

From OCC/C=C\[C@@H]1C[C@H]1CCO

| product | reaction energy (kcal/mol) | barrier (kcal/mol) | kind |
|---|---|---|---|
| OC/C=C/C=C/CCCCO | -5.3 | 68.2 |  |

From CN(C)C(CS)CBr

| product | reaction energy (kcal/mol) | barrier (kcal/mol) | kind |
|---|---|---|---|
| Br.C=C(CS)N(C)C | +15.4 | 60.5 | loss of hydrogen bromide |
| CNC.SC/C=C/Br | +23.3 | 62.1 | loss of dimethylamine |
| CC(CS)N(C)CBr | -6.6 | 76.1 |  |
| C=S.CN(C)CCBr | +27.7 | 84.0 |  |